Lowest calculated barriers found (gas phase, no zero-point energy; products apart)

Reactions of O=C(O)OCCF

| product | barrier (kcal/mol) | reaction energy (kcal/mol) |
|---|---|---|
| O=C=O.OCCF | 43.9 ± 0.5 | -1.5 ± 0.5 |
| C=CF.O=C(O)O | 54.3 ± 0.5 | 14.0 ± 0.5 |
| C=COC(=O)O.F | 67.8 ± 0.5 | 11.9 ± 0.5 |
| F.O=C1OCCO1 | 70.5 ± 0.5 | 6.9 ± 0.5 |
| C1CO1.O=C(O)F | 95.0 ± 0.5 | 35.3 ± 0.5 |

Reactions of CS(=O)(=O)COC(=O)O

| product | barrier (kcal/mol) | reaction energy (kcal/mol) |
|---|---|---|
| CS(=O)(=O)CO.O=C=O | 39.0 ± 0.6 | -5.6 ± 0.6 |
| CS(=O)(O)=COC(=O)O | 64.4 ± 0.7 | 47.9 ± 0.6 |
| C=S1(=O)COC(O)(O)O1 | 64.6 ± 0.6 | 57.4 ± 0.6 |
| C=S(=O)(O)COC(=O)O | 65.0 ± 0.6 | 46.7 ± 0.6 |
| CS1(=O)(OC(=O)O)CO1 | 66.1 ± 0.6 | 56.9 ± 0.6 |
| CS1(=O)=COC(O)(O)O1 | 67.6 ± 0.6 | 67.0 ± 0.6 |

Reactions of CC#CCOC(=O)O

| product | barrier (kcal/mol) | reaction energy (kcal/mol) |
|---|---|---|
| C=C=C(C)OC(=O)O | 42.7 ± 0.3 | 2.4 ± 0.3 |
| CC#CCO.O=C=O | 44.1 ± 0.3 | -0.9 ± 0.3 |
| C/C=C1\COC(=O)O1 | 61.4 ± 0.3 | -20.2 ± 0.3 |
| C=C=C=C.O=C(O)O | 74.8 ± 0.4 | 23.0 ± 0.3 |